Calculated relative energies of isomers, kJ/mol (gas phase, no zero-point energy; best shapes found; machine-learned potential)

isomer,energy
N=COC(=O)Cc1ccco1,0
C=NOC(=O)Cc1ccco1,152 ± 3
O=C1C[C@]23C=C[C@H](O2)N(C3)O1,419 ± 3

---

isomer,energy
O/C=C1\CC(S)=N1,0
CC1(S)N=C1C=O,39 ± 2
C=C(S)N=C=CO,52 ± 2
C/C(S)=N\C#CO,71 ± 2
C=C([S-])[N+]#CCO,108 ± 2
C=C([S-])/N=C/C=[OH+],111 ± 9
OC1[C]N=C(S)C1,146 ± 9

---

isomer,energy
CC(=O)CC(=O)O/N=C/N,0
N/C=N/OC(=O)CCC=O,16 ± 3
N/C=N/OC(=O)CC1CO1,117 ± 3

---

isomer,energy
CC1=CC(C)(N)CC1=O,0
CC1=C(O)CC(C)N=C1,44 ± 3
C[C@@H]1C(=O)C[C@]2(C)N[C@H]12,60 ± 3
CC1=CC(C)(N)C=C1O,65 ± 3
CC1=CC(O)=C(C)C1N,68 ± 3
C=C1CC(O)=C(C)C1N,75 ± 3
CC1=C(O)C[C@]2(C)N[C@H]12,110 ± 3
C=C(O)/C(C)=C\C(C)=N,117 ± 3
CC1=[NH+][CH-]C(C)=C(O)C1,162 ± 3
CC(=C=O)C1NC1(C)C,162 ± 3

---

isomer,energy
N=COC(=O)CCl,0
C=NOC(=O)CCl,149 ± 2
C=NOCC(=O)Cl,168 ± 2
C=NO/C(O)=C\Cl,232 ± 2

---

isomer,energy
C=CCC(F)c1ccncc1,0
F[C@H]1C=CC[C@H]2CN=CC=C21,46 ± 3
F[C@H]1C[C@@H]2C[C@H]3C=N[C@@H]2C=C13,232 ± 3

---

isomer,energy
CC[C@@](C)(Cl)[C@H](C)S,0
CC[C@](C)(S)[C@@H](C)Cl,5 ± 2
CCC(C)(C)C(S)Cl,23 ± 2

---

isomer,energy
CC(=S)/C=C/C(C)C,0
CC(S)=C=CC(C)C,78 ± 2
CC1=C(CC(C)C)S1,118 ± 2

---

isomer,energy
N[C@]12C[C@H](CF)[C@H](C1)[C@H](O)C2,0
NC1(CCO)CC=C(CF)C1,58 ± 3
C/C(=C\CC(=N)CCO)CF,86 ± 3

---

isomer,energy
COC1=C(C)C(=S)C1,0
C=C(OC)C(C)=C=S,22 ± 2
CO/C(C)=C1/CC1=S,93 ± 2
C=C(OC)C1CC1=S,98 ± 2